Lowest calculated barriers found (gas phase, no zero-point energy; relative to separate molecules; closed-shell steps only; from a machine-learned potential)

C/C=C/C(/C=C/CC)=N\C
→ C=C/C=C(\C=C\CC)NC: activation energy 90 ± 1 kcal/mol, energy change 0 ± 1 kcal/mol


COSC#CCl.O=C(O)C1CO1
→ COS/C=C(\Cl)OC(=O)C1CO1: activation energy 22 ± 1 kcal/mol, energy change -31 ± 1 kcal/mol
→ CO[S+](/[C-]=C/Cl)OC(=O)C1CO1: activation energy 26 ± 1 kcal/mol, energy change 12 ± 1 kcal/mol
→ COSC1=C(Cl)OCC1C(=O)O: activation energy 46 ± 1 kcal/mol, energy change -73 ± 1 kcal/mol
→ CO/[S+]=C(\[C]Cl)CC([O-])C(=O)O: activation energy 60 ± 2 kcal/mol, energy change 27 ± 2 kcal/mol